Isomers, calculated energies in kJ/mol (gas phase, no zero-point energy; best shapes found)

| isomer | energy |
|---|---|
| C=CC(=C)Cl | 0 |
| C=C/C=C\Cl | 2 ± 1 |
| C=C/C=C/Cl | 3 ± 1 |
| C=C=C(C)Cl | 59 ± 1 |
| C=C1CC1Cl | 95 ± 1 |
| Cl[C@]12C[C@H]1C2 | 127 ± 2 |
| ClCC1=CC1 | 147 ± 1 |

| isomer | energy |
|---|---|
| C[C@@H]1BC(=C=S)O[C@H]1C | 0 |
| CC1=[O+]/C(=C/[S-])BC1C | 36 ± 3 |
| C=CC(C)BC(O)=C=S | 49 ± 3 |
| BC(=C=S)OC(C)C=C | 114 ± 3 |
| CC1=[BH-]C(=C=S)[OH+]C1C | 232 ± 3 |

| isomer | energy |
|---|---|
| CC(=O)OCCC(C)OCO | 0 |
| COOC(C)CCOC(C)=O | 265 ± 2 |
| C=C(O)OCCC(C)OOC | 378 ± 2 |

| isomer | energy |
|---|---|
| C=NC(F)(CCN)/N=C/C | 0 |
| C/C=N/NCC/C(F)=N/C | 44 ± 3 |
| C=NC1(F)CCNN1CC | 54 ± 3 |
| CC/N=N/CC/C(F)=N/C | 58 ± 3 |

| isomer | energy |
|---|---|
| C/C(=C\F)C(O)N=O | 0 |
| C/C(=C/F)C(O)N=O | 12 ± 2 |
| C=C(CF)C(O)N=O | 14 ± 2 |
| CC1(CF)O/C1=N/O | 29 ± 2 |
| C[C@@]1(F)CO[C@@H]1N=O | 49 ± 2 |
| C[C@@]1(CF)O[C@@H]1N=O | 58 ± 2 |

| isomer | energy |
|---|---|
| C=C1OCC[C@@]12P[C@@H]2C | 0 |
| C=C[C@@]12CCO[C@]1(C)P2 | 19 ± 3 |
| C=CC1(P)CCOC1=C | 29 ± 3 |